Isomers, calculated energies in eV (gas phase, electronic energies; best shapes found; from a machine-learned potential)

CC(=N)C1C/C(=N/N)SS1 < CC(=N)[C@H]1C[C@](S)(N=N)S1 < CC(=N)C(S)CC(=S)N=N < CC(=N)C(=[SH+])CC([S-])N=N
0.00, 1.19 ± 0.03, 1.23 ± 0.03, 2.74 ± 0.09

N[C@]1(Cl)C=C[C@@H]1O < N[C@]1(Cl)C[C@@H]2O[C@@H]21 < N=C(Cl)CC1[CH-][OH+]1
0.00, 0.62 ± 0.02, 2.76 ± 0.02